Lowest calculated barriers found (gas phase, electronic energies; from a machine-learned potential, ±0.5 kcal/mol)

C=C1CC(C)(C)C(C)C1=C

| product | barrier (kcal/mol) | reaction energy (kcal/mol) |
|---|---|---|
| CC1C2=C(CC2)CC1(C)C | 55 | 22 |
| C=C(C=C(C)C)C(=C)CC | 114 | 16 |
| C#CC(=C)C(C)C(C)(C)C | 114 | 33 |